Isomers by computed energy, kcal/mol (gas phase, electronic energies; best shapes found; from a machine-learned potential)

CC/C(C)=N/OCC=N  0.0
CCC(C)N1OCC1=N  10.8 ± 0.6
CCC(C)N1OC=C1N  23.8 ± 0.6

NC(=O)CC(=S)Cl  0.0
N=CC(O)C(=S)Cl  25.4 ± 0.5
N[C@@H]1O[C@@H]1C(=S)Cl  37.2 ± 0.5

CC1(C)CC(S)=[N+]1CCl  0.0
CC(=S)[N+](CCl)=C(C)C  5.7 ± 0.6
CN(C#[S+])C(C)(C)CCl  6.7 ± 0.6
CC(C)(C)N(C#[S+])CCl  10.8 ± 0.6

CC(CC=C=O)C[SiH2]F  0.0
C[C@@H]1C[SiH2][C@@H](C(=O)F)C1  5.7 ± 0.6
CC1C[SiH2]/C(=C(\O)F)C1  28.4 ± 0.6

CC1C=NC(=O)P1N  0.0
NPC1=NC=CCO1  20.4 ± 0.6
C=C/C=N\C(=O)PN  21.5 ± 0.6
C=C/C=N\C(O)=P/N  33.7 ± 0.6
C=C=C/N=C(\O)PN  43.9 ± 0.6

CC(C)(C#N)CS  0.0
CC1(C)C/C1=N\S  44.9 ± 0.5
CC1(C)C/C1=[NH+]\[S-]  53.3 ± 0.5

CC(=C=C=O)CCC=C=N  0.0
CC(=C=C=O)CCC#CN  10.1 ± 0.7
C=C(C#C[O-])CCC=C=[NH2+]  56.8 ± 2.1

C1=CC2=C(CC2)S1  0.0
C=C=C1CCC1=S  29.3 ± 0.5
C#CC1=C(S)CC1  32.9 ± 0.5
C=C=C1CC=C1S  36.7 ± 0.5

C=C/C=N\OP  0.0
O/N=C\C=C\P  2.4 ± 0.4
O/N=C\C=C/P  3.5 ± 0.4
O=N/C=C/CP  16.4 ± 0.4
PCC1C=NO1  16.6 ± 0.4
O=N/C=C\CP  17.1 ± 2.0

CC(C#N)CO  0.0
C=C(C)C(=N)O  0.9 ± 0.4
CC(=C=N)CO  26.5 ± 0.4
CC1(CO)C=N1  41.6 ± 0.4